Substituent effects on [R]C=CC(=O)OC with hydroxyborane (addition), calculated (gas phase, no zero-point energy; relative to separate molecules; lowest routes found; ±3 kJ/mol)

R = silyl: BO.COC(=O)/C=C/[SiH3] → CO/C(=C/C[SiH3])OBO

R,barrier / kJ/mol,reaction energy / kJ/mol
methylthio,58,-134
chloro,69,-157
2-oxopropyl,72,-146
4-pyridyl,73,-139
silyl,74,-152